Isomers by computed energy, kcal/mol (gas phase, no zero-point energy; best shapes found; from a machine-learned potential, ±0.6 kcal/mol)

isomer,energy
CC1(C=O)CSCN1,0
C/C(=C/O)CSC=N,14
C=NC(C)(C=O)CS,17
C[C@@]12CSCN1[C@H]2O,18
CSC/N=C(/C)C=O,19

isomer,energy
C[N+]#C[BH2-]SCC1(S)CC1,0
CCC(=S)C[SH+][BH2-]C1=NC1,28
SC1(C[SH+][BH2-]C2=NC2)CC1,35